Calculated reactions (electronic energies, gas phase; relative to separate molecules)

reactant: OB1N=CCO/C1=C(/F)Cl
product: O=[B-]1[NH+]=CCO/C1=C(/F)Cl
barrier: 44.2 ± 0.7 kcal/mol

reactant: OB1N=CCO/C1=C(/F)Cl
product: O[b-]1ncc[o+]c1C(F)Cl
barrier: 69.7 ± 0.7 kcal/mol

reactant: OB1N=CCO/C1=C(/F)Cl
product: OB1N=CC/C(=C(\F)Cl)O1
barrier: 76.7 ± 0.7 kcal/mol

reactant: OB1N=CCO/C1=C(/F)Cl
product: O[B-]1=N[C@H]2C[O+]=C1[C@]2(F)Cl
barrier: 80.6 ± 2.1 kcal/mol

reactant: OB1N=CCO/C1=C(/F)Cl
product: [C-]#[N+]B(O)/C(OC)=C(\F)Cl
barrier: 84.2 ± 0.7 kcal/mol

reactant: C/C=C(\O)S.N=C1C=NCC1
product: C[C@H](C(O)=S)[C@]1(N)C=NCC1
barrier: 4.8 ± 0.8 kcal/mol

reactant: CB1CONC1N
product: C[BH-]1CONC1=[NH2+]
barrier: 12.2 ± 0.5 kcal/mol

reactant: CB1CONC1N
product: C[B-]1=C(N)N[OH+]C1
barrier: 56.1 ± 0.5 kcal/mol

reactant: CB1CONC1N
product: C=BCONCN
barrier: 63.5 ± 0.5 kcal/mol

reactant: C=CCC1=NC1.CCOC(N)=S
product: C=CCC1(SC(=N)OCC)CN1
barrier: 14.6 ± 0.8 kcal/mol

reactant: C=CCC1=NC1.CCOC(N)=S
product: CCOC(=N)SC(C)CC1=NC1
barrier: 37.5 ± 0.8 kcal/mol

reactant: C=CCC1=NC1.CCOC(N)=S
product: C/C=C/C1=NC1.CCOC(=N)S
barrier: 45.8 ± 0.8 kcal/mol

reactant: C=CCC1=NC1.CCOC(N)=S
product: C=CCC1=CN1C(N)(S)OCC
barrier: 49.8 ± 0.8 kcal/mol